Loss of hydrogen: 10 computed examples (gas phase, electronic energies; closed-shell steps only)

barrier in eV
- CC1(O)[NH2+][BH2-]C1=O → CC1(O)NBC1=O.[H][H]: 2.34 ± 0.02
- CC(C)(O)[SiH2]O → CC1(C)O[SiH]1O.[H][H]: 2.47 ± 0.02
- FCOPS → FCOP=S.[H][H]: 2.53 ± 0.02
- CCC(BO)=C=N → C/C=C(/BO)C#N.[H][H]: 3.02 ± 0.02
- CC(Cl)/C(O)=C/N → CC(Cl)C(=O)C=N.[H][H]: 3.24 ± 0.02
- CC1SSC(N)=C1Cl → Cc1ssc(=N)c1Cl.[H][H]: 3.92 ± 0.02
- CC(Cl)/C(O)=C/N → C/C(Cl)=C(/O)C=N.[H][H]: 4.15 ± 0.02
- CC(C)P(CO)C(C)C → CC(C)P(C=O)C(C)C.[H][H]: 4.17 ± 0.03
- OCNF → O=CNF.[H][H]: 4.18 ± 0.01
- CC/C=N/CN → CC/C=N/C=N.[H][H]: 4.61 ± 0.02